Reactions found by calculation (electronic energies, gas phase; reactants and products apart; machine-learned potential)

C[SH:3].C[Si](C)(Cl)C[C:1](O)=[O:2] → C[Si](C)(Cl)C[C:1](O)([OH:2])[S:3]C (addition): broken S3–H4; formed C1–S3, O2–H4; barrier 171 ± 3 kJ/mol, energy change +22 ± 3 kJ/mol

C[SH:3].C[Si](C)(Cl)C[C:1](=O)[OH:2] → C[Si](C)(Cl)C[C:1](=O)[S:3]C.[OH2:2] (exchange): broken C1–O2, S3–H4; formed C1–S3, O2–H4; barrier 202 ± 3 kJ/mol, energy change +5 ± 3 kJ/mol

C[Si:1](C)(CC(=O)O)[Cl:2].S[CH3:3] → C[Si:1](C)(CC(=O)O)[CH2:3]S.[ClH:2] (exchange): broken Si1–Cl2, C3–H4; formed Si1–C3, Cl2–H4; barrier 281 ± 3 kJ/mol, energy change +111 ± 3 kJ/mol

C=C[C:1]1=NC=C[CH2:2]1 → C=C[CH:1]1N=CC=[CH:2]1 ([1,5] hydrogen shift): broken C2–H3; formed C1–H3; barrier 126 ± 2 kJ/mol, energy change +25 ± 2 kJ/mol

C=CC1=NC=[CH:1][CH2:2]1 → C=CC1=[CH:2][CH2:1]C=N1 ([1,5] hydrogen shift): broken C2–H3; formed C1–H3; barrier 130 ± 2 kJ/mol, energy change +3 ± 2 kJ/mol

C1=C[CH2:2]C(C=[CH2:1])=N1 → C1=N/C(=C/[CH3:1])[CH:2]=C1 ([1,7] hydrogen shift): broken C2–H3; formed C1–H3; barrier 251 ± 2 kJ/mol, energy change -19 ± 2 kJ/mol

C=[CH:1]C1=NC=[CH:2]C1 → C=[C:1]=C1C[CH2:2]C=N1 ([1,5] hydrogen shift): broken C1–H3; formed C2–H3; barrier 376 ± 2 kJ/mol, energy change +78 ± 2 kJ/mol

C[C@H]1CC[CH2:1][O:2][C@@:3]1(C)C#[C:4]S → CC(CC[CH:1]=[O:2])[C:3](C)=C=[CH:4]S (rearrangement): broken C1–H5, O2–C3; formed C4–H5; barrier 200 ± 3 kJ/mol, energy change +10 ± 3 kJ/mol

C[C@H]1CCCO[C@@]1(C)[C:1]#C[SH:2] → C[C@H]1CCCO[C@@]1(C)[CH:1]=C=[S:2] (rearrangement): broken S2–H3; formed C1–H3; barrier 214 ± 3 kJ/mol, energy change -51 ± 3 kJ/mol

C[C@H:1]1[CH2:2]CCO[C@@:3]1(C)C#[C:4]S → C/[CH:1]=[CH:2]/CCO[C:3](C)=C=[CH:4]S (rearrangement): broken C1–C3, C2–H5; formed C4–H5; barrier 255 ± 9 kJ/mol, energy change +75 ± 3 kJ/mol

C[C@H]1C[CH2:1]CO[C@@]1(C)[C:2]#CS → C[C@H]1C[C@@H:1]2CO[C@@]1(C)[C@@H:2]2[C]S (rearrangement): broken C1–H3; formed C1–C2, C2–H3; barrier 280 ± 9 kJ/mol, energy change +90 ± 3 kJ/mol

C[C@H]1CCC[O:1][C@:2]1(C#CS)[CH3:3] → CC(CCC[OH:1])[C:2](C#CS)=[CH2:3] (rearrangement): broken O1–C2, C3–H4; formed O1–H4; barrier 294 ± 3 kJ/mol, energy change +57 ± 3 kJ/mol